Calculated reactions, lowest barriers found (electronic energies, gas phase; closed-shell steps only; ±0.8 kcal/mol)

product, reaction energy, barrier (kcal/mol)

From C=CC(O)C/C(=N/CC)OC
C=CC(O)/C=C(\NCC)OC	9.9	60.6